Easiest reactions found, calculated (gas phase, no zero-point energy; reactants and products apart; closed-shell steps only)

CC1CC(=N)S1

| product | barrier (kcal/mol) | reaction energy (kcal/mol) |
|---|---|---|
| C=CC.N=C=S | 57.1 ± 0.4 | 13.8 ± 0.4 |
| CC(S)CC#N | 57.4 ± 0.4 | -8.5 ± 0.4 |
| CC(C)SC#N | 91.1 ± 0.5 | -6.1 ± 0.4 |

C=C=NCCCl.S=C=C=C=CS

| product | barrier (kcal/mol) | reaction energy (kcal/mol) |
|---|---|---|
| [S-]C#C/C(=C\S)CC#[N+]CCCl | 8.1 ± 0.8 | -17.5 ± 0.8 |
| C=C([N-]CCCl)C(S)C#CC#[S+] | 32.0 ± 2.2 | 11.4 ± 2.2 |

C/C=C/C(OC)ONC

| product | barrier (kcal/mol) | reaction energy (kcal/mol) |
|---|---|---|
| CC/C=C/OC.CN=O | 44.3 ± 0.6 | 21.0 ± 0.6 |
| C=O.CC/C=C/ONC | 48.6 ± 0.6 | 15.5 ± 0.6 |
| C/C=C/C(O)OC.C=N | 58.7 ± 0.6 | -19.2 ± 0.6 |
| CC=C=COC.CNO | 76.7 ± 0.6 | 33.4 ± 0.6 |

C[C@H](N)[C@H](O)/N=C\C=O

| product | barrier (kcal/mol) | reaction energy (kcal/mol) |
|---|---|---|
| CC(N)C=O.N=CC=O | 47.7 ± 0.6 | 13.5 ± 0.6 |
| C.N=CC(O)/N=C\C=O | 89.9 ± 2.1 | 18.9 ± 0.6 |
| CCN.O=C/C=N\C=O | 97.9 ± 0.7 | 16.9 ± 0.6 |